[R]C(C=C)C=O (loss of acetylene): calculated barriers for 6 substituents R (electronic energies, gas phase; products apart; closed-shell steps only; lowest routes found)

R = methylthio: C=CC(C=O)SC → C#C.CS/C=C/O

| R | barrier (kJ/mol) | reaction energy (kJ/mol) |
|---|---|---|
| trifluoromethyl | 295 ± 3 | +182 ± 3 |
| methylthio | 299 ± 2 | +194 ± 2 |
| ethyl | 299 ± 1 | +194 ± 1 |
| tert-butyl | 301 ± 2 | +189 ± 2 |
| cyanomethyl | 303 ± 2 | +196 ± 2 |
| aminomethyl | 305 ± 2 | +198 ± 2 |